Isomers, calculated energies in eV (gas phase, no zero-point energy; best shapes found)

CC1=CN=C(C)OC1  0.00
CC1=NCC1(C)C=O  0.76 ± 0.03
C=C1N=CC1(C)CO  1.45 ± 0.03
C[C@@]12C=N[C@]1(C)OC2  1.61 ± 0.03

C=C/C(Cl)=C(/CC)C(N)=O  0.00
CC[C@@]12O[C@]1(N)CC=C2Cl  0.82 ± 0.03
CCC1=C(N)C[C@@H]2O[C@]12Cl  0.87 ± 0.03
CCC1=C(Cl)[C@@H]2C[C@@]1(N)O2  1.70 ± 0.03

C=C(S)C=O  0.00
CC(=S)C=O  0.01 ± 0.02
C=C1SC1O  0.78 ± 0.02
C[C-]1C2O[S+]12  1.25 ± 0.02
C[C@@]12O[C@@H]1S2  2.19 ± 0.02

C=C(N)C1=NCC1  0.00
C=NC(=C)C(=C)N  0.08 ± 0.02
C/C(N)=C1\CC=N1  0.20 ± 0.02
C=C([NH-])C1=[NH+]CC1  1.67 ± 0.02
CC(=[NH2+])C1=CC[N-]1  2.05 ± 0.09
[CH-]=C([NH3+])C1=NCC1  2.72 ± 0.02

S=C1C=C(S)CS1  0.00
S=C1C=C(S)SC1  0.16 ± 0.02
S=C1CSC(=S)C1  0.27 ± 0.02
S=C1CC(S)=CS1  0.30 ± 0.02
S=C=CC(=S)CS  1.21 ± 0.02

CC(=O)NC(=S)CC(F)(F)F  0.00
C/C(O)=N\C(=S)CC(F)(F)F  0.47 ± 0.03
CC(=O)/N=C(/S)CC(F)(F)F  0.48 ± 0.03
CC(=O)N/C(S)=C\C(F)(F)F  0.52 ± 0.03
C=C(O)NC(=S)CC(F)(F)F  0.73 ± 0.03
C/C(O)=[NH+]/C([S-])=C\C(F)(F)F  1.48 ± 0.03

C=C(C)SS  0.00
CC(=S)CS  0.06 ± 0.02
CC1(S)CS1  0.15 ± 0.02
C/C(S)=C\S  0.20 ± 0.02
C=C(S)CS  0.23 ± 0.02

O=CC1(S)CS1  0.00
O=CC(=S)CS  0.03 ± 0.02
OC1S/C1=C/S  0.69 ± 0.02
[OH+]=CC(=S)C[S-]  1.42 ± 0.09

[SiH3]c1ccns1  0.00
N#C/C=C/S[SiH3]  0.20 ± 0.02
N#C/C=C\S[SiH3]  0.21 ± 0.02
S=C1CC=N[SiH2]1  0.29 ± 0.02
N#C/C=C(\[SiH3])S  0.75 ± 0.02
N#CCC([SiH3])=S  0.93 ± 0.02
C=C=NC([SiH3])=S  1.96 ± 0.02

CP(C)C(=S)CC(F)(F)F  0.00
CP(C)/C(S)=C/C(F)(F)F  0.18 ± 0.03
C/P=C(\CC(F)(F)F)SC  0.23 ± 0.03
CP(C)/C(S)=C\C(F)(F)F  0.29 ± 0.03